Calculated reactions and barriers (gas phase, electronic energies; reactants and products apart; closed-shell steps only; machine-learned potential, ±2 kJ/mol)

reactant: C(=[O:3])[OH:4].CO[C:1](c1ccco1)=[O:2]
product: CO[C:1](c1ccco1)([OH:2])[O:3]C=[O:4]
bonds: broken O4-H5; formed C1-O3, O2-H5
barrier: 76 kJ/mol
reaction energy: 38 kJ/mol

reactant: C(=[O:3])[OH:4].COC(=O)[c:2]1occ[cH:1]1
product: COC(=O)[C@@H:2]1OC=C[C@H:1]1[O:3]C=[O:4]
bonds: broken O4-H5; formed C1-O3, C2-H5
barrier: 173 kJ/mol
reaction energy: 24 kJ/mol

reactant: COC(=O)[c:2]1occ[cH:1]1.O=C[OH:3]
product: COC(=O)[C:2]1([O:3]C=O)OC=C[CH2:1]1
bonds: broken O3-H4; formed C1-H4, C2-O3
barrier: 233 kJ/mol
reaction energy: 16 kJ/mol


reactant: NC[CH:1](CCON)[NH:2][OH:3]
product: NC[C:1](CCON)=[NH:2].[OH2:3]
bonds: broken C1-H4, N2-O3; formed O3-H4
barrier: 258 kJ/mol
reaction energy: -111 kJ/mol